Lowest calculated barriers found (gas phase, no zero-point energy; from a machine-learned potential, ±2 kcal/mol)

# C=C(C)NC1CC=C=N1
- C=C(C)N[C@H]1C[C@@H]1C#N: barrier 5 kcal/mol, energy change -61 kcal/mol  ([1,3] shift of a group)